Loss of fluoride, calculated (gas phase, electronic energies; products in contact; closed-shell steps only; machine-learned potential)

barrier, reaction energy in kcal/mol
[O-]CCF>>C=CO.[F-]  55 ± 1  -5 ± 1
[O-]CC(F)F>>FC1CO1.[F-]  58 ± 1  9 ± 1
[O-]CC(F)F>>O=CCF.[F-]  51 ± 1  -11 ± 1
FOC1CCO1>>OC1CC=[O+]1.[F-]  61 ± 1  33 ± 2
[O-]CCF>>CC=O.[F-]  28 ± 1  -24 ± 1
[O-]CCF>>C1CO1.[F-]  55 ± 1  8 ± 1